[1,3] hydrogen shift, calculated (gas phase, electronic energies; closed-shell steps only; machine-learned potential)

barrier, reaction energy in kcal/mol
N=C(CCCO)CC(=O)O → N/C(=C\CCO)CC(=O)O: 69.4 ± 0.7, -1.9 ± 0.7
N=CC[SiH3] → N/C=C\[SiH3]: 59.8 ± 0.3, -0.1 ± 0.3
N=CCBr → N/C=C/Br: 65.1 ± 0.3, 3.2 ± 0.3
N=C(CC=O)C(F)F → N/C(=C\C=O)C(F)F: 57.2 ± 0.6, -9.0 ± 0.6
COc1ccc(CC=N)cc1 → COc1ccc(/C=C/N)cc1: 63.5 ± 0.8, -0.9 ± 0.8
N=CCC(F)(F)F → N/C=C/C(F)(F)F: 64.0 ± 0.5, 0.1 ± 0.5